Calculated relative energies of isomers, eV (electronic energies, gas phase; best shapes found)

CC(C)CNC(=O)CN  0.00
CC(C)CN/C(O)=C\N  1.17 ± 0.03
CC(C)C[NH2+]/C([O-])=C/N  1.95 ± 0.03

N#Cc1ccc(CNC(=O)CN)cc1  0.00
N#CC1=CCC2(C=C1)CN=C(CN)O2  1.61 ± 0.04
N#CC1=C[C@@H]2C3=C[C@H]1O[C@@]2(CN)NC3  3.10 ± 0.04

COCC(N)C(=O)NCC(=O)O  0.00
N[C@@H]1COC[C@]1(O)NCC(=O)O  0.48 ± 0.04
COC[C@@H]1N[C@]1(O)NCC(=O)O  1.73 ± 0.04

CNC1=NNC(C)(N)C1=O  0.00
C/N=C1/NNC(C)(N)C1=O  0.51 ± 0.03
C=NC1=C(O)C(C)(N)NN1  0.97 ± 0.03
CNC(=C=O)NNC(C)=N  1.56 ± 0.03
C/N=C1/NN2[C@@]1(O)[C@]2(C)N  2.03 ± 0.03

O=CSC(=O)CBr  0.00
O=C(CBr)OC=S  0.17 ± 0.02
O=COC(=S)CBr  0.20 ± 0.02
O=C(Br)COC=S  0.35 ± 0.02
O=CS/C(O)=C\Br  0.55 ± 0.02

FSc1ccsn1  0.00
FC12C=CSN1S2  1.07 ± 0.02
Fn1sccc1=S  2.19 ± 0.02
FN1S/C1=C/C=S  3.49 ± 0.02

C=C1O/C(=C/C)CC1C  0.00
C/C=C\[C@@H]1CC(=O)[C@@H]1C  0.30 ± 0.02
CC=C=CC(C)C(C)=O  0.59 ± 0.02
C=C(O)C(C)C=C=CC  1.10 ± 0.02

C/C=C1/C(=O)C=CNC1O  0.00
C/C=C1/C(O)=CC=NC1O  0.44 ± 0.03
C/C=C(\C=O)C(=O)CC=N  0.66 ± 0.03

C[C@@H]1CS[C@@H](N)CCS1  0.00
C=C(C)SCCC(N)S  0.74 ± 0.03
C=C(C)SCCC([NH3+])[S-]  1.61 ± 0.03

[N-]=[N+]=NCCB(O)O  0.00
N=N/N=C/CB(O)O  0.40 ± 0.02
N=N/N=C\CB(O)O  0.47 ± 0.02